Calculated relative energies of isomers, kcal/mol (electronic energies, gas phase; best shapes found; from a machine-learned potential, ±0.6 kcal/mol)

isomer,energy
C=C1NC(=O)C1C,0
CC(=N)C(C)=C=O,5
CC1=NC(=O)C1C,6
C=C1N=C(O)C1C,17
CC1C/C1=N/C=O,30
C=C1NC(O)=C1C,31

isomer,energy
C=CN(C)C(N)C=O,0
C/N=C/CO/C=C/N,14
C/N=C\CO/C=C\N,14
C/C=[N+](C)\C(N)=C\[O-],15

isomer,energy
C=NC/P=C1/CC1C,0
C=NC/P=C1\CC1C,0
C=C1C/C1=P\N(C)C,3
CC1=C(P2CN2C)C1,11
C=[N+](C)[P-]C1=C(C)C1,20

isomer,energy
NP[C@@H]1CCC[C@H]1N,0
CCCC(C=N)PN,10
N=CCCCCPN,11